[R]CC(=S)CCl ([1,3] hydrogen shift): calculated barriers against R (electronic energies, gas phase; closed-shell steps only; lowest routes found; ±0.5 kcal/mol)

R = ethyl: CCCC(=S)CCl → CC/C=C(/S)CCl

| R | barrier relative to R = H (kcal/mol) | reaction energy (kcal/mol) |
|---|---|---|
| 4-(trifluoromethyl)phenyl | -3.3 | +0.8 |
| bromo | -2.3 | +2.6 |
| oxiranyl | -1.6 | +4.2 |
| H | 0.0 | +3.1 |
| ethyl | +0.4 | +2.3 |
| fluoromethyl | +0.6 | +4.1 |
(R = H: 59.9 kcal/mol)